C=C=CCl with 14 partners: lowest calculated barriers found (electronic energies, gas phase; relative to separate molecules; closed-shell steps only; from a machine-learned potential)

| partner | products | barrier (kcal/mol) | reaction energy (kcal/mol) |
|---|---|---|---|
| formonitrile oxide | Cl/C=C1\CC=NO1 | 12.7 ± 0.5 | -61.9 ± 0.5 |
| methylenetrimethylphosphorane | C=C=C(Cl)P(C)(C)(C)C | 12.8 ± 0.6 | -7.0 ± 0.6 |
| hydroxyborane | OBC/C=C/Cl | 14.4 ± 0.5 | -48.0 ± 0.4 |
| furan | Cl/C=C1/C[C@H]2C=C[C@@H]1O2 | 18.6 ± 0.7 | -26.6 ± 0.6 |
| 2-methoxybutadiene | C=C1CC=C(OC)CC1Cl | 21.1 ± 0.7 | -60.5 ± 0.7 |
| vinyl alcohol | C/C(=C\Cl)CC=O | 22.6 ± 0.5 | -48.8 ± 0.5 |
| trimethylamine | [CH2-]/C(=C\Cl)[N+](C)(C)C | 23.0 ± 0.6 | 19.3 ± 0.6 |
| hydrogen bromide | Cl/C=C/CBr | 25.1 ± 2.0 | -33.8 ± 0.4 |
| hydrogen chloride | C=CC(Cl)Cl | 33.9 ± 2.0 | -28.7 ± 0.3 |
| formic acid | C=C(CCl)OC=O | 34.4 ± 0.5 | -27.9 ± 0.5 |
| methanol | C=C(CCl)OC | 45.2 ± 0.4 | -36.4 ± 0.4 |
| methanethiol | CS/C(C)=C/Cl | 46.4 ± 0.4 | -41.0 ± 0.4 |
| hydroxylamine | C/C(=C/Cl)ON | 46.5 ± 0.4 | -33.2 ± 0.4 |
| trimethylphosphine | CP(C)C[C@H]1C[C@@H]1Cl | 73.7 ± 0.6 | -29.6 ± 0.6 |